Lowest calculated barriers found (gas phase, electronic energies)

reactant: CS(=O)(=O)/C(=C\CCl)C1CC1
product: CS(=O)(O)=C(/C=C/Cl)C1CC1
barrier: 53.4 ± 0.8 kcal/mol
reaction energy: 43.2 ± 0.8 kcal/mol

reactant: CS(=O)/C=C/C1CC1
product: [CH2-][S+](O)/C=C/C1CC1
barrier: 50.4 ± 0.6 kcal/mol
reaction energy: 29.9 ± 0.6 kcal/mol

reactant: CS(=O)/C=C/C1CC1
product: C[S+](O)/[C-]=C/C1CC1
barrier: 52.3 ± 0.6 kcal/mol
reaction energy: 39.5 ± 0.6 kcal/mol

reactant: CS(=O)/C=C/C1CC1
product: C[S+](O)[CH-]C1C2CC12
barrier: 68.5 ± 0.7 kcal/mol
reaction energy: 46.9 ± 0.6 kcal/mol

reactant: CS(=O)/C=C/C1CC1
product: C[S+](O)[CH-]C=C1CC1
barrier: 70.6 ± 0.6 kcal/mol
reaction energy: 34.8 ± 0.6 kcal/mol

reactant: CS(=O)/C=C/C1CC1
product: C=S(=O)=CCC1CC1
barrier: 74.5 ± 0.6 kcal/mol
reaction energy: 47.0 ± 0.6 kcal/mol

reactant: CS(=O)/C=C/C1CC1
product: C[S+]1[CH-]C=CCCO1
barrier: 78.8 ± 2.1 kcal/mol
reaction energy: 11.2 ± 0.6 kcal/mol